Easiest reactions found, calculated (gas phase, electronic energies; products apart, ions in contact)

reaction, barrier, reaction energy (kcal/mol)
B/C(C)=N/C(C=C)CSC>>BC(=C)N1[C@@H](C)[C@@H]1CSC  42.9 ± 0.7  4.8 ± 0.7
B/C(C)=N/C(C=C)CSC>>C=C/C=C/[S+](C)[BH2-]C(C)=N  50.4 ± 0.7  -15.1 ± 0.7
B/C(C)=N/C(C=C)CSC>>BC(=C)/N=C/CSC.C=C  57.8 ± 2.1  16.2 ± 0.7
B/C(C)=N/C(C=C)CSC>>BC(=C)/N=C/C=C.CSC  58.4 ± 2.1  12.5 ± 0.7
B/C(C)=N/C(C=C)CSC>>B/C(C)=N/C(=C/C)CSC  79.8 ± 0.7  -6.4 ± 0.7
B/C(C)=N/C(C=C)CSC>>B/C(C)=N/[C@@H]1CSC[C@@H]1C  89.2 ± 0.7  -21.9 ± 0.7
B/C(C)=N/C(C=C)CSC>>B/C(C)=N/C1CCCSC1  93.1 ± 0.7  -18.8 ± 0.7
C=C(S)C1(C)CC1>>CC(=S)C1(C)CC1  52.6 ± 0.5  -5.6 ± 0.5
C=C(S)C1(C)CC1>>C=C/C(C)=C(\C)S  60.9 ± 2.1  -9.8 ± 0.5
C=C(S)C1(C)CC1>>C=C=S.CC1CC1  79.1 ± 0.5  27.0 ± 0.5
C=C(S)C1(C)CC1>>C#CC1(C)CC1.S  79.4 ± 0.6  34.4 ± 0.5
C=C(S)C1(C)CC1>>C=C=C(C)CCS  85.2 ± 0.6  6.9 ± 0.5
C[C+](C)C(C)CF>>C[CH+]CC(C)(C)F  26.0 ± 0.5  7.3 ± 0.5
C[C+](C)C(C)CF>>F.[CH2+]C(C)=C(C)C  35.2 ± 0.5  -5.8 ± 0.5
C[C+](C)C(C)CF>>C[C+](C)CC(C)F  104.2 ± 0.6  -4.2 ± 0.5